Computed reactions and their energies (gas phase, electronic energies; relative to separate molecules; machine-learned potential, ±0.8 kcal/mol)

# COC(=O)/C=C/S(C)=O.O=[O+][O-]
* COC(=O)C1OOOC1S(C)=O, energy change -49 kcal/mol
* CS(=O)/C=C/C(=O)OCOOO, energy change -45 kcal/mol
* COC(=O)/C=C(\OOO)S(C)=O, energy change -46 kcal/mol
# COC(=O)/C=C/c1ccco1.O=[O+][O-]
* COC(=O)[C@@H]1OOO[C@H]1c1ccco1, energy change -44 kcal/mol
* COC(=O)/C(=C/c1ccco1)OOO, energy change -43 kcal/mol
# COC(=O)/C=C/C#N.O=[O+][O-]
* COC(=O)[C@@H]1OOO[C@H]1C#N, energy change -44 kcal/mol